Isomers by computed energy, kcal/mol (gas phase, no zero-point energy; best shapes found)

C/N=C(\CC(C)N)NCN < CN/C(CC(C)N)=N/CN < C/N=C(/CC(C)N)NCN < C=CCC(N)(NC)NCN < CN[C@]1(NCN)C[C@@H](C)N1
0.0, 0.9 ± 0.7, 2.3 ± 0.7, 14.8 ± 0.7, 16.0 ± 0.7

C=NSC1N=CN1S < S=NC/C=N/C=N/S < S=NCC1N=CN1S
0.0, 1.7 ± 2.1, 11.4 ± 2.1

F/C(C#[S+])=[B-](\Br)C/C=C\Br < F/C(C#[S+])=[B-](\Br)C/C=C/Br < F/C(C#[S+])=[B-]1/CC1C(Br)Br
0.0, 2.3 ± 0.7, 43.3 ± 0.7

COC#C/C=C/PO < COC=C=CC(O)=P < COC#CC(P)C=O < COC#CCPC=O < COC#CC/P=C/O < COC#C[C@H]1P[C@@H]1O < COC1=C=CPC1O
0.0, 3.0 ± 0.6, 10.7 ± 0.6, 11.8 ± 0.6, 17.0 ± 0.6, 19.4 ± 0.6, 22.4 ± 0.6

O=CC=C=COCCl < O=CC#CCOCCl < OC=C=C=COCCl < OCC#C[CH-]/[O+]=C/Cl
0.0, 2.7 ± 0.6, 17.1 ± 0.6, 53.9 ± 2.1

C[C@H]1C[C@](C)(Cl)[C@H]1C(N)=O < C[C@H]1C[C@](C)(Cl)[C@@H]1C(=N)O < C[C@H]1C[C@](C)(Cl)/C1=C(/N)O
0.0, 11.8 ± 0.7, 20.3 ± 0.7

ClC1CC2=C1C=CS2 < C=CC(=C=S)C(=C)Cl < C=C=C1C(=S)CC1Cl < C=C=C1C(S)=CC1Cl < C=C1SC2=C1C(Cl)C2
0.0, 20.2 ± 0.6, 30.6 ± 0.6, 36.9 ± 0.6, 51.9 ± 0.6

C=C(N)C(CC)CS < CC[C@H](C=S)[C@H](C)N < CC/C(=C/S)C(C)N
0.0, 3.1 ± 0.6, 3.4 ± 0.6

C=C(O)SN(C)C=O < CN1COCC(=O)S1 < C/N=C\OCC(O)=S < C=NCOCC(=O)S < C=NCOCC(O)=S < CN1COC=C(O)S1 < CN(S)COC=C=O
0.0, 4.1 ± 0.6, 5.0 ± 0.6, 9.9 ± 0.6, 13.6 ± 0.6, 18.7 ± 0.6, 42.4 ± 0.6

S=C(Br)C1=C(S)C=CC1 < S=C1C=CC/C1=C(/S)Br < S=C(Br)C1CC=CC1=S < C=CC1SC(Br)=CC1=S < S=C=CC1CC=C(Br)S1 < SC1(Br)SC2=C1CC=C2 < Br[C@]12SC3=C[C@H](C[C@H]31)S2 < Br[C@]12SSC3=C[C@H]1C[C@@H]32
0.0, 1.5 ± 0.6, 6.2 ± 0.6, 8.6 ± 0.6, 20.0 ± 0.6, 30.0 ± 0.6, 34.7 ± 0.7, 47.0 ± 0.6